Calculated relative energies of isomers, kcal/mol (gas phase, electronic energies; best shapes found; ±0.6 kcal/mol)

CCCSC1CC=NN1  0.0
CCC[NH+]1N=CCC1[S-]  20.2
CCCSC1CC=[NH+][N-]1  22.4

---

CC[C@]1(C)CC[C@@H](N)C1  0.0
CCC1(C)CCNCC1  2.8
CC[C@]1(C)CCN[C@H]1C  4.2
CC[C@]1(C)CCN[C@@H]1C  5.3
C=CC(C)(CC)CCN  18.5
CC[C@]1(CCN)C[C@@H]1C  22.3

---

C[C@@H](NP)[C@](C)(C=O)C(=N)O  0.0
CC1=C(O)NO[C@H]1[C@@H](C)NP  44.9
CC1=C([O-])[NH2+]O[C@H]1[C@@H](C)NP  57.2

---

NC1CO/C(=N/C=O)C1  0.0
NC1COC/C1=N\C=O  15.0
N[C@H]1CO[C@@]12COC=N2  23.4

---

CCC(=O)C1CC/C1=C/S  0.0
C[C@H]1C(=O)[C@H]2CC[C@@]12CS  3.8
CC/C(O)=C1\CCC1C=S  10.0
CC[C@]1(O)[C@@H]2CC[C@@]21C=S  17.1

---

O=C=C1CB2CCCC2(Cl)C1  0.0
O=C=C1CB[C@H]2CC[C@@]2(Cl)C1  17.7
O=C[C@@]12CB[C@H]3C[C@@H]1[C@@]3(Cl)C2  24.6
O[C][C@@]12CB[C@H]3[C@@H]1C[C@@]3(Cl)C2  63.8

---

CC(Br)/C=C1/SC1=O  0.0
C[C@H]1C(=C=O)S[C@@H]1Br  2.9
CC(Br)C(S)=C=C=O  5.8
C[C@H](Br)[C@H]1SC1=C=O  8.1

---

CN(CCl)C(=O)F  0.0
CO/C(F)=N/CCl  25.0
C=NC(F)(Cl)OC  34.5
FC1(NCCl)CO1  40.0

---

CCC1(C=O)CNN(C)C1  0.0
CCC(=C=O)CNN(C)C  18.3
CCC1=C(O)N(N(C)C)C1  28.6

---

CCC(C)/C=N/N  0.0
CCC(C)/C=N\N  1.0
CCCC/C=N/N  1.3
C[C@H]1CC[C@@H]1NN  14.9